Calculated barriers (gas phase, electronic energies; relative to separate molecules; closed-shell steps only; from a machine-learned potential)

CS[C@@H](Br)[C@@H:1]1N=C(C)[C@@H:2]1C → CSC(Br)/[CH:1]=N\C(C)=[CH:2]\C (ring opening): broken C1-C2; Ea = 1.60 ± 0.03 eV

CS[C@@H](Br)[C@@H:1]1N=C(C)[C@@H:2]1C → CSC(Br)/[CH:1]=N/C(C)=[CH:2]\C (ring opening): broken C1-C2; Ea = 1.68 ± 0.03 eV

CS[C@@H](Br)[C@@H:1]1[N:2]=[C:3](C)[C@@H:4]1C → CSC(Br)/[CH:1]=[CH:4]\C.C[C:3]#[N:2] (retro-[2+2] cycloaddition): broken C1-N2, C3-C4; Ea = 2.37 ± 0.09 eV

CS[C@@H](Br)[C@H]1[C@@H](C)C([CH3:2])=[N:1]1 → CS[C@@H](Br)[C@H]1[C@@H](C)C(=[CH2:2])[NH:1]1 ([1,3] hydrogen shift): broken C2-H3; formed N1-H3; Ea = 3.36 ± 0.03 eV

---

Bc1c(C)nc(C=[NH:1])n1[CH3:2] → [BH2-]=C1C(C)=N/C(=C/[NH2:1])[N+]1=[CH2:2] ([1,5] hydrogen shift): broken C2-H3; formed N1-H3; Ea = 2.65 ± 0.03 eV

B[c:1]1c(C)nc(C=N)[n:2]1[CH3:3] → B[C:1]1([CH3:3])C(C)=NC(C=N)=[N:2]1 ([1,5] shift of a group): broken N2-C3; formed C1-C3; Ea = 3.15 ± 0.03 eV

Cc1nc(C=N)[n:3](C)[c:2]1[BH2:1] → CC1=[CH:2][BH:1][N:3](C)C(C=N)=N1 (rearrangement): broken B1-H4, C2-N3; formed B1-N3, C2-H4; Ea = 3.34 ± 0.03 eV

Bc1c(C)n[c:1](C=N)n1[CH3:2] → [BH2-]=C1C(C)=N[CH:1](C=N)[N+]1=[CH2:2] ([1,3] hydrogen shift): broken C2-H3; formed C1-H3; Ea = 4.45 ± 0.03 eV

---

C=C(S)C[N:1]1[CH2:2][NH:3][CH2:4]1 → C=C(S)C[N:1]=[CH2:4].[CH2:2]=[NH:3] (retro-[2+2] cycloaddition): broken N1-C2, N3-C4; Ea = 2.13 ± 0.02 eV

C1NCN1CC(=[CH2:1])[SH:2] → C1NCN1CC([CH3:1])=[S:2] ([1,3] hydrogen shift): broken S2-H3; formed C1-H3; Ea = 2.49 ± 0.03 eV

C=[C:1]([SH:2])[CH2:3]N1CNC1 → C1NCN1[CH3:3].C=[C:1]=[S:2] (fragmentation): broken C1-C3, S2-H4; formed C3-H4; Ea = 3.76 ± 0.02 eV

---

CC1=C[C:1](C)(C)[O:2]C=C1 → C/C(C=[C:1](C)C)=C/C=[O:2] (ring opening): broken C1-O2; Ea = 1.09 ± 0.02 eV

CC1=C[C:1](C)([CH3:2])[O:3]C=[CH:4]1 → C/C(=C/[C:1](C)=[CH2:2])[CH2:4]C=[O:3] (rearrangement): broken C1-O3, C2-H5; formed C4-H5; Ea = 2.70 ± 0.02 eV

CC1=CC(C)(C)[O:1][CH:2]=C1 → CC1=CC(C)(C)[OH+:1][C-:2]=C1 ([1,2] hydrogen shift): broken C2-H3; formed O1-H3; Ea = 3.77 ± 0.02 eV

CC1=CC(C)([CH3:1])O[CH:2]=[CH:3]1 → CC1=C[C@@]2(C)O[C@H:2]([CH2:1]2)[CH2:3]1 (rearrangement): broken C1-H4; formed C1-C2, C3-H4; Ea = 4.65 ± 0.02 eV

---

C=C1NOC[NH:2]1.C=CC=[C:1]=S → C=C/C=[C:1](/[S-])[NH+:2]1CONC1=C (addition): formed C1-N2; Ea = 0.49 ± 0.03 eV

C1NC(=[CH2:2])NO1.C=CC=[C:1]=S → C=C/C=[C:1](/[S-])[CH2:2]C1=[NH+]OCN1 (addition): formed C1-C2; Ea = 0.74 ± 0.03 eV

C1ONC(=[CH2:3])[NH:4]1.C=CC=[C:1]=[S:2] → C=C/C=[C:1](/[SH:2])[CH2:3]C1=[N:4]CON1 (addition): broken N4-H5; formed C1-C3, S2-H5; Ea = 0.78 ± 0.03 eV

C1NC(=[CH2:3])[NH:4]O1.S=C=C[CH:2]=[CH2:1] → S=C=C[CH:2]([CH3:1])[CH2:3]C1=[N:4]OCN1 (addition): broken N4-H5; formed C1-H5, C2-C3; Ea = 1.03 ± 0.03 eV

C1N[C:4](=[CH2:3])NO1.S=[C:2]=CC=[CH2:1] → S=[C:2]1C=C[CH2:1][CH2:3][C:4]12NCON2 ([4+2] cycloaddition): formed C1-C3, C2-C4; Ea = 1.09 ± 0.03 eV

---

CP1=[NH+][P:1](O)C([SH:2])C=1[S-] → CP1=[NH+][PH:1]2(O)C(C=1[S-])[S:2]2 (rearrangement): broken S2-H3; formed P1-S2, P1-H3; Ea = 1.39 ± 0.03 eV

CP1=C([S-])C(S)P([OH:2])[NH+:1]=1 → CP1C(=S)C(S)P([O-:2])[NH2+:1]1 ([1,3] hydrogen shift): broken O2-H3; formed N1-H3; Ea = 1.74 ± 0.03 eV

CP1=[NH+][P:1]([OH:2])[CH:3](S)C=1[S-] → CP1=[NH+][P:1]=[C:3](S)C=1[S-].[OH2:2] (loss of water): broken P1-O2, C3-H4; formed O2-H4; Ea = 2.09 ± 0.03 eV

CP1=[NH+:1]P(O)C(S)[C:2]=1[S-:3] → CP1[N:1]2P(O)[C@@H](S)[C@@:2]12[SH:3] (rearrangement): broken N1-H4; formed N1-C2, S3-H4; Ea = 3.22 ± 0.03 eV

CP1=[NH+]P(O)[CH:1]([SH:2])[C:3]=1[S-] → C/P(=[NH+]\P(=[OH+])=[CH:1]\[S-:2])=[CH:3]\[S-] (rearrangement): broken C1-C3, S2-H4; formed C3-H4; Ea = 3.45 ± 0.03 eV